Calculated relative energies of isomers, kcal/mol (gas phase, electronic energies; best shapes found; ±0.8 kcal/mol)

| isomer | energy |
|---|---|
| C[C@@H]1CO/C(=N\CC=O)[C@H]1C | 0.0 |
| C/C(=C1\N=CCO1)C(C)CO | 14.2 |
| CC(=C=NCC=O)C(C)CO | 32.9 |
| CC(=C=N/C=C\O)C(C)CO | 34.5 |
| C[C@H](C#[N+]/C=C\[O-])[C@@H](C)CO | 35.1 |